Substituent effects on [R]CC(=O)O with ethanol, computed (gas phase, electronic energies; relative to separate molecules; lowest routes found; from a machine-learned potential)

R = trifluoromethoxy: CCO.O=C(O)COC(F)(F)F → CCOC(=O)COC(F)(F)F.O

barrier, kJ/mol
CCO.O=C(O)COC(F)(F)F → CCOC(=O)COC(F)(F)F.O: 166 ± 4
CCO.O=C(O)Cc1ccco1 → CCOC(=O)Cc1ccco1.O: 170 ± 2
CC(=O)O.CCO → CCOC(C)=O.O: 174 ± 1
CCO.O=CCC(=O)O → CCOC(=O)CC=O.O: 176 ± 2
CCO.COCC(=O)O → CCOC(=O)COC.O: 176 ± 2
CCO.CP(C)CC(=O)O → CCOC(=O)CP(C)C.O: 178 ± 3
C#CCCC(=O)O.CCO → C#CCCC(=O)OCC.O: 184 ± 2